Calculated reactions (gas phase, no zero-point energy; relative to separate molecules)

C/C=C(\Br)C=O.CC(O)N(C)N
1. C/C=C(\Br)[C@@H](O)NN(C)[C@@H](C)O; barrier 141 ± 4 kJ/mol  (addition)
2. C[C@@H]([C@H](Br)C=O)[C@@](C)(O)N(C)N; barrier 332 ± 4 kJ/mol  (addition)


C=CN(CCO)C(C)(O)F
1. C=CN(CCO)C(C)=O.F; barrier 96 ± 3 kJ/mol  (loss of hydrogen fluoride)
2. C/C=N/CCO.CC(=O)F; barrier 142 ± 3 kJ/mol
3. C/C=N\CCO.CC(=O)F; barrier 181 ± 3 kJ/mol
4. C[C@@H]1OCCN1[C@](C)(O)F; barrier 191 ± 3 kJ/mol
5. C/C=N/C(C)(O)F.C=CO; barrier 251 ± 3 kJ/mol
6. C/C=N/CCO.C=C(O)F; barrier 274 ± 3 kJ/mol
7. C/C=N\CCO.C=C(O)F; barrier 313 ± 3 kJ/mol
8. C=CN(C=C)C(C)(O)F.O; barrier 314 ± 3 kJ/mol  (loss of water)
9. C=C(O)F.C=CNCCO; barrier 342 ± 3 kJ/mol


C#COC(C)(CC)SSC
1. C=C(CC)SSC.C=C=O; barrier 119 ± 3 kJ/mol  (loss of ketene)
2. C/C=C(\C)SSC.C=C=O; barrier 119 ± 3 kJ/mol  (loss of ketene)
3. C#CO.C=C(CC)SSC; barrier 184 ± 3 kJ/mol
4. CCC(C)=S.CSC=C=O; barrier 240 ± 3 kJ/mol
5. C#C/[O+]=C(\C)CC.CS[S-]; barrier 257 ± 9 kJ/mol  (dissociation)


C/N=C/OC(C)(F)CF
1. C=C(F)CF.CNC=O; barrier 203 ± 3 kJ/mol
2. C/C(F)=C\F.CNC=O; barrier 215 ± 3 kJ/mol
3. C/N=C/O/C(C)=C/F.F; barrier 269 ± 3 kJ/mol  (loss of hydrogen fluoride)
4. C=C(CF)O/C=N/C.F; barrier 280 ± 3 kJ/mol  (loss of hydrogen fluoride)
5. C/N=C/O.C=C(F)CF; barrier 296 ± 3 kJ/mol